Isomers by computed energy, kcal/mol (gas phase, no zero-point energy; best shapes found; from a machine-learned potential)

isomer,energy
CN(C)C1=C(F)C=C=C1,0.0
CN(C)C1=C=CC=C1F,0.8 ± 2.1
C[N+]1(C)C2=C1[C-](F)C=C2,23.0 ± 2.1
CN(C)C1(F)C#CC=C1,25.0 ± 2.1

---

isomer,energy
CC(O)(C=N)C(=O)O,0.0
CC1(O)CNOC1=O,31.9 ± 0.6
C[C@@]12CNO[C@]1(O)O2,59.5 ± 0.6

---

isomer,energy
CC[C@@]1(C)C[C@@H](O)CC=N1,0.0
CC/C(C)=N/C=C\C(C)O,14.3 ± 0.7
C=CNC(C)(CC)CC=O,16.2 ± 0.7
C/C=N\C(C)(CC)CC=O,17.0 ± 0.7
CCC(C)(C)/N=C\CC=O,18.4 ± 0.7

---

isomer,energy
C=NCCCNC(C)=O,0.0
C=NC1(C)NCCCO1,13.5 ± 0.6
C=N/C(C)=N\CCCO,20.5 ± 0.7
C=N/C(C)=N/CCCO,20.8 ± 0.6
C=CCNC(C)(O)N=C,25.6 ± 0.6
C=NC(=C)NCCCO,27.9 ± 0.7
C=CCOC(C)(N)N=C,28.8 ± 0.6

---

isomer,energy
C[C@H](CC=O)[C@@H](C)O,0.0
C[C@@H](O)[C@@H](C)CC=O,0.5 ± 0.3
C[C@@H](O)[C@H]1C[C@H](O)C1,13.8 ± 0.3

---

isomer,energy
C/P=C(\C)C(=N)CC#N,0.0
C/C(=C1/CN1)P(C)C#N,20.4 ± 0.6
CP1C(=N)C1(C)C1=CN1,85.0 ± 0.7

---

isomer,energy
N#C/C(O)=C(\N)COC=O,0.0
C=C(N)C(O)(C#N)OC=O,5.5 ± 0.7
N#C[C@@]1(O)O[C@@H](O)CC1=N,6.7 ± 0.7
C=C1N[C@@H](O)O[C@@]1(O)C#N,8.6 ± 0.7

---

isomer,energy
CO/C=C(/C#CC(C)=O)C=O,0.0
CC(=O)C#C/C(=C/O)C1CO1,8.2 ± 0.4
C=C1C=C(/C(C=O)=C/OC)O1,10.3 ± 0.5

---

isomer,energy
C/C(Br)=C/C(C)CS,0.0
C=C(Br)CC(C)CS,1.3 ± 0.6
C/C(=C/Br)C(C)CS,1.7 ± 0.6
CC(/C=C\CBr)CS,2.2 ± 0.6
C=C(CBr)C(C)CS,2.6 ± 0.6
C=C[C@@H](Br)[C@@H](C)CS,2.9 ± 0.6
C=C[C@H](Br)[C@@H](C)CS,3.2 ± 0.6
C[C@@H](CS)[C@H]1C[C@H]1Br,10.1 ± 0.6

---

isomer,energy
CN(C#N)SCC(=O)CF,0.0
C=NC(CF)(CS)OC#N,8.9 ± 0.7
CN1SCC1(CF)OC#N,19.6 ± 0.7